Calculated relative energies of isomers, kcal/mol (gas phase, electronic energies; best shapes found; machine-learned potential, ±0.5 kcal/mol)

C/C(=C\N)NC=S  0.0
C=C1[C@@H](N)S[C@@H]1N  13.1
C[C@@]1(C=S)N[C@H]1N  19.2
C[C@]1(C=N)N[C@H]1S  21.4
C[C@]12N[C@H]1S[C@@H]2N  22.8
C[C@@]1([C@@H](N)S)C=N1  33.9

CCC(C)/C=C/N=P  0.0
CCC(C)C=C=NP  4.0
CCC(C)C#CNP  15.7
CCC(C)/C=[C-]/[NH+]=P  33.8